Calculated reactions (electronic energies, gas phase; products apart; closed-shell steps only)

c1c[cH:4]c([CH:2]2C[N:1]2[SH:3])o1 → C1=C[CH2:4]/C(=[CH:2]\C[N:1]=[S:3])O1 (rearrangement): broken N1–C2, S3–H5; formed C4–H5; barrier 28.1 ± 0.7 kcal/mol; ΔE 13.0 ± 2.1 kcal/mol

c1c[cH:4]c([CH:2]2C[N:1]2[SH:3])o1 → C1=C[CH2:4]/C(=[CH:2]/C[N:1]=[S:3])O1 (rearrangement): broken N1–C2, S3–H5; formed C4–H5; barrier 40.5 ± 0.6 kcal/mol; ΔE 13.5 ± 2.1 kcal/mol

c1coc(C2[CH2:1][N:2]2[SH:3])c1 → c1coc(C([CH3:1])[N:2]=[S:3])c1 (rearrangement): broken C1–N2, S3–H4; formed C1–H4; barrier 52.2 ± 2.1 kcal/mol; ΔE -3.8 ± 2.1 kcal/mol

c1c[cH:5][c:4]([CH:2]2C[N:1]2[SH:3])o1 → C1=C[C@H:5]2[C@H:2](C[N:1]=[S:3])[C@H:4]2O1 (rearrangement): broken N1–C2, S3–H6; formed C2–C5, C4–H6; barrier 66.5 ± 2.1 kcal/mol; ΔE 24.4 ± 2.1 kcal/mol


CON1[CH2:1][CH:2]1C(F)F → CO[N+](=[CH2:1])[CH-:2]C(F)F (ring opening): broken C1–C2; barrier 51.1 ± 0.6 kcal/mol; ΔE 23.2 ± 0.6 kcal/mol

CO[N:1]1C[CH:2]1[CH:3](F)F → CO[NH:1]C[CH:2]=[C:3](F)F (rearrangement): broken N1–C2, C3–H4; formed N1–H4; barrier 65.1 ± 0.6 kcal/mol; ΔE -3.1 ± 0.6 kcal/mol

C[O:3][N:1]1C[CH:2]1C(F)F → C[OH:3].FC(F)[C:2]1=[N:1]C1 (loss of methanol): broken N1–O3, C2–H4; formed O3–H4; barrier 65.7 ± 0.6 kcal/mol; ΔE -1.6 ± 0.6 kcal/mol

C[O:3][N:2]1C(C(F)F)[CH2:1]1 → C[OH:3].FC(F)C1[CH:1]=[N:2]1 (loss of methanol): broken C1–H4, N2–O3; formed O3–H4; barrier 67.0 ± 0.6 kcal/mol; ΔE -4.5 ± 0.6 kcal/mol


CN(C)[CH:3]1[CH2:1][N:2]1[N+](=O)[O-:4] → C[N+](C)=[CH:3]/[CH:1]=[N:2]/N([O-])[OH:4] (rearrangement): broken C1–H5, N2–C3; formed O4–H5; barrier 20.1 ± 0.6 kcal/mol; ΔE -11.2 ± 0.6 kcal/mol

CN(C)[CH:2]1C[N:1]1[N+](=O)[O-:3] → CN(C)[C:2]C/[N:1]=[N+](/[O-])[OH:3] (rearrangement): broken N1–C2, C2–H4; formed O3–H4; barrier 27.1 ± 0.7 kcal/mol; ΔE 25.1 ± 0.6 kcal/mol

CN(C)[CH:3]1[CH2:1][N:2]1[N+:4](=O)[O-] → CN(C)[CH:3]([N:2]=[CH2:1])[N+:4](=O)[O-] (rearrangement): broken C1–C3, N2–N4; formed C3–N4; barrier 33.1 ± 0.6 kcal/mol; ΔE -23.0 ± 0.6 kcal/mol

CN(C)C1[CH2:1][N:2]1[N+](=O)[O-:3] → CN(C)C1[CH2:1][O:3][N+]([O-])=[N:2]1 ([1,3] shift of a group): broken C1–N2; formed C1–O3; barrier 49.4 ± 0.7 kcal/mol; ΔE -18.3 ± 0.7 kcal/mol

CN(C)[CH:2]1C[N:1]1[N+:3](=O)[O-:4] → CN(C)[C:2]1=[N:1]C1.O=[N:3][OH:4] (fragmentation): broken N1–N3, C2–H5; formed O4–H5; barrier 55.2 ± 0.6 kcal/mol; ΔE 0.6 ± 0.7 kcal/mol

C[N:4](C)[CH:2]1C[N:1]1[N+:3](=O)[O-] → C1[N:1]=[CH:2]1.C[N:4](C)[N+:3](=O)[O-] (fragmentation): broken N1–N3, C2–N4; formed N3–N4; barrier 62.1 ± 0.6 kcal/mol; ΔE 25.6 ± 0.6 kcal/mol